Calculated reactions, lowest barriers found (gas phase, no zero-point energy; reactants and products apart; closed-shell steps only)

C/C=N\C#CBr.Cl/C=C\CBr
→ C[C@@H]1N=C=C(Br)[C@@H](CBr)[C@H]1Cl: activation energy 25.2 ± 0.8 kcal/mol   ΔE -26.5 ± 0.8 kcal/mol  ([4+2] cycloaddition)
→ C[C@@H]1N=C=C(Br)[C@H](Cl)[C@@H]1CBr: activation energy 26.7 ± 0.8 kcal/mol   ΔE -23.4 ± 0.8 kcal/mol  ([4+2] cycloaddition)
→ C[C@@H]1N=C=C(Br)[C@@H](Cl)[C@H]1CBr: activation energy 26.9 ± 0.8 kcal/mol   ΔE -26.7 ± 0.8 kcal/mol  ([4+2] cycloaddition)
→ C[C@@H]1N=C=C(Br)[C@H](CBr)[C@@H]1Cl: activation energy 27.7 ± 0.8 kcal/mol   ΔE -26.7 ± 0.9 kcal/mol  ([4+2] cycloaddition)
→ C/C=N\C(=C/Br)C(Cl)/C=C/Br: activation energy 33.8 ± 0.8 kcal/mol   ΔE -45.9 ± 0.8 kcal/mol  (addition)
→ C[C@@H](NC#CBr)[C@@H](Cl)/C=C\Br: activation energy 40.2 ± 0.8 kcal/mol   ΔE -19.1 ± 0.8 kcal/mol  (addition)
CSCN1CC(N)C1
→ C=CN.C=NCSC: activation energy 61.7 ± 2.1 kcal/mol   ΔE 12.2 ± 0.6 kcal/mol  (retro-[2+2] cycloaddition)
→ CSCN(C)CC=N: activation energy 78.6 ± 2.1 kcal/mol   ΔE -4.4 ± 0.6 kcal/mol
[SiH3]CC1=CN1
→ C=C([SiH3])C=N: activation energy 16.8 ± 0.4 kcal/mol   ΔE -55.9 ± 0.4 kcal/mol
→ N=C=CC[SiH3]: activation energy 24.5 ± 2.0 kcal/mol   ΔE -45.9 ± 0.4 kcal/mol
→ C=C1C=N1.[SiH4]: activation energy 49.8 ± 0.3 kcal/mol   ΔE 9.8 ± 0.4 kcal/mol
C/C([O-])=C/C(=O)CC(N)=O
→ CC(=O)CC(=O)CC(=N)[O-]: activation energy 27.2 ± 0.7 kcal/mol   ΔE 17.2 ± 0.7 kcal/mol  ([1,5] hydrogen shift)
→ C/C([O-])=C/C(=O)CC(=N)O: activation energy 47.6 ± 0.7 kcal/mol   ΔE 16.3 ± 0.7 kcal/mol  ([1,3] hydrogen shift)
→ C=C([O-])C(C(C)=O)C(N)=O: activation energy 59.4 ± 0.7 kcal/mol   ΔE 16.5 ± 0.7 kcal/mol  ([1,3] shift of a group)
→ CC(=O)CC(=O)/C=C(\N)[O-]: activation energy 65.8 ± 0.7 kcal/mol   ΔE 3.8 ± 0.7 kcal/mol  ([1,3] hydrogen shift)
→ C=C([O-])CC(=O)CC(N)=O: activation energy 72.5 ± 0.7 kcal/mol   ΔE 13.9 ± 0.7 kcal/mol  ([1,3] hydrogen shift)